Computed reactions, easiest found (gas phase, electronic energies; relative to separate molecules; products apart, ions in contact; closed-shell steps only; from a machine-learned potential)

reactant: NC(F)C(=O)Br.O=C1CC=CP1
product: N/C(F)=C(/Br)OC1(O)CC=CP1
reaction energy: +12.2 ± 0.8 kcal/mol
barrier: 43.0 ± 0.8 kcal/mol

reactant: NC(F)C(=O)Br.O=C1CC=CP1
product: N[C@H](F)[C@@H](Br)OP1C=CCC1=O
reaction energy: -17.6 ± 0.8 kcal/mol
barrier: 53.0 ± 0.8 kcal/mol

reactant: NC(F)C(=O)Br.O=C1CC=CP1
product: O=C1C[C@H](N[C@@H](F)C(=O)Br)CP1
reaction energy: -15.1 ± 0.8 kcal/mol
barrier: 59.8 ± 0.8 kcal/mol

reactant: C/C(O)=[O+]\CC(C)(C)C
product: CC(=O)[OH+]CC(C)(C)C
reaction energy: +18.7 ± 0.4 kcal/mol
barrier: 46.6 ± 0.4 kcal/mol

reactant: CC1(CCO)CC(=N)C1=S
product: C=CO.CC1=C(S)C(=N)C1
reaction energy: +21.4 ± 0.7 kcal/mol
barrier: 52.9 ± 0.7 kcal/mol

reactant: CC1(CCO)CC(=N)C1=S
product: C=C(CCO)CC(N)=C=S
reaction energy: +10.2 ± 0.7 kcal/mol
barrier: 59.9 ± 0.7 kcal/mol

reactant: CC1(CCO)CC(=N)C1=S
product: C=C(C)CCO.N=C=C=S
reaction energy: +46.3 ± 2.1 kcal/mol
barrier: 63.8 ± 0.7 kcal/mol

reactant: CC1(CCO)CC(=N)C1=S
product: CC(C)(CCO)C(=S)C#N
reaction energy: -14.6 ± 0.7 kcal/mol
barrier: 84.7 ± 0.7 kcal/mol

reactant: CC1(CCO)CC(=N)C1=S
product: C=O.CC1(C)CC(=N)C1=S
reaction energy: +16.8 ± 0.7 kcal/mol
barrier: 93.5 ± 0.7 kcal/mol

reactant: CC/N=C\Cl.CSSC(=N)O
product: CCNC(Cl)NC(=O)SSC
reaction energy: -28.6 ± 0.8 kcal/mol
barrier: 23.1 ± 0.8 kcal/mol

reactant: CC/N=C\Cl.CSSC(=N)O
product: CC/N=C\OC(=N)SSC.Cl
reaction energy: +2.0 ± 0.8 kcal/mol
barrier: 31.4 ± 0.8 kcal/mol

reactant: CC/N=C\Cl.CSSC(=N)O
product: CCN(CCl)NC(=O)SSC
reaction energy: -7.0 ± 0.8 kcal/mol
barrier: 59.6 ± 0.8 kcal/mol

reactant: C/C=N/OCC(C)C
product: C=CNOCC(C)C
reaction energy: +14.0 ± 0.6 kcal/mol
barrier: 69.8 ± 0.6 kcal/mol

reactant: CC=C=C(C)Cl.O=C(O)OCS
product: CC/C(OC(=O)OCS)=C(/C)Cl
reaction energy: -26.5 ± 0.8 kcal/mol
barrier: 52.7 ± 0.8 kcal/mol

reactant: CC=C=C(C)Cl.O=C(O)OCS
product: C/C=C(/OCS)C(C)(Cl)C(=O)O
reaction energy: -16.5 ± 0.8 kcal/mol
barrier: 59.1 ± 0.8 kcal/mol

reactant: CSOOC(O)OCl
product: C[S+]=O.O=C[O-].OCl
reaction energy: -5.8 ± 0.6 kcal/mol
barrier: 33.7 ± 0.6 kcal/mol

reactant: CSOOC(O)OCl
product: CSOO.O=COCl
reaction energy: +5.5 ± 0.6 kcal/mol
barrier: 44.5 ± 0.6 kcal/mol

reactant: CCNP.CON(C)N=O
product: CCNPN=O.CNOC
reaction energy: -0.9 ± 2.1 kcal/mol
barrier: 50.6 ± 0.7 kcal/mol

reactant: CCNP.CON(C)N=O
product: CC(N=O)NP.CNOC
reaction energy: +2.7 ± 0.7 kcal/mol
barrier: 64.0 ± 0.8 kcal/mol

reactant: CCNP.CON(C)N=O
product: CNOC.O=NCCNP
reaction energy: +9.7 ± 0.7 kcal/mol
barrier: 69.3 ± 0.7 kcal/mol

reactant: CCCCC1(CC)CN1C
product: CCCCC(/C=N\C)CC
reaction energy: -14.2 ± 0.7 kcal/mol
barrier: 62.4 ± 0.7 kcal/mol

reactant: CCCCC1(CC)CN1C
product: CCCCC1(CC)[CH-][NH+]1C
reaction energy: +47.7 ± 0.7 kcal/mol
barrier: 68.9 ± 0.7 kcal/mol

reactant: C=C[C@](C)(N)[C@@H](CC)C(=O)F
product: CC/C=C(\F)OC/C=C(/C)N
reaction energy: +24.3 ± 0.8 kcal/mol
barrier: 43.7 ± 0.8 kcal/mol

reactant: C=C[C@](C)(N)[C@@H](CC)C(=O)F
product: C=CC(C)(N)/C(CC)=C(\O)F
reaction energy: +17.4 ± 0.8 kcal/mol
barrier: 51.1 ± 0.8 kcal/mol

reactant: C=C[C@](C)(N)[C@@H](CC)C(=O)F
product: C=C.C=CC(C)(N)/C=C(/O)F
reaction energy: +52.0 ± 0.8 kcal/mol
barrier: 73.2 ± 0.8 kcal/mol

reactant: C=C[C@](C)(N)[C@@H](CC)C(=O)F
product: C=C.CCC(C(C)=N)C(=O)F
reaction energy: +18.3 ± 0.8 kcal/mol
barrier: 101.6 ± 0.8 kcal/mol

reactant: C[C@H]1CCC[C@@]1(C)/C=N\N
product: CCCC(C)/C(C)=C/N=N
reaction energy: +13.4 ± 0.7 kcal/mol
barrier: 67.0 ± 0.7 kcal/mol

reactant: C[C@H]1CCC[C@@]1(C)/C=N\N
product: CCCCC/C(C)=C/N=N
reaction energy: +13.7 ± 0.7 kcal/mol
barrier: 67.7 ± 0.7 kcal/mol

reactant: C[C@H]1CCC[C@@]1(C)/C=N\N
product: C[C@H]1CCC[C@@]1(C)/C=[NH+]\[NH-]
reaction energy: +19.5 ± 0.7 kcal/mol
barrier: 67.9 ± 0.7 kcal/mol

reactant: C[C@H]1CCC[C@@]1(C)/C=N\N
product: C#[N+][NH-].C[C@H]1CCC[C@@H]1C
reaction energy: +44.4 ± 0.7 kcal/mol
barrier: 86.3 ± 2.1 kcal/mol

reactant: CC(C)(OCF)C(N)S
product: CC(C)(OCF)C([NH3+])[S-]
reaction energy: +16.3 ± 0.6 kcal/mol
barrier: 29.0 ± 0.6 kcal/mol

reactant: CC(C)(OCF)C(N)S
product: CC(C)(C=N)OCF.S
reaction energy: +17.1 ± 0.6 kcal/mol
barrier: 43.8 ± 0.6 kcal/mol

reactant: CC(C)(OCF)C(N)S
product: C=C(C)C(N)S.OCF
reaction energy: +20.8 ± 0.6 kcal/mol
barrier: 62.1 ± 0.6 kcal/mol

reactant: CC(C)(OCF)C(N)S
product: CC(C)OCF.NC=S
reaction energy: +7.4 ± 0.6 kcal/mol
barrier: 74.5 ± 0.6 kcal/mol